Isomers by computed energy, kcal/mol (gas phase, electronic energies; best shapes found; from a machine-learned potential)

CC(=O)[C@@H](C)[C@H](C)O  0.0
C=C[C@@](C)(O)[C@H](C)O  15.0 ± 0.3
C=C([C@H](C)O)[C@H](C)O  16.7 ± 0.3
C[C@H](O)[C@]1(C)O[C@H]1C  21.3 ± 0.3

N=C1CC(=S)N1  0.0
C=C(S)NC#N  9.9 ± 0.4
N=C=CC(=N)S  17.0 ± 0.4
N=C1C=C([S-])[NH2+]1  25.1 ± 0.4
N=C1C=C(S)N1  25.8 ± 0.4

CC/C(=N\C)C(N)=O  0.0
C/N=C1\CCOC1N  23.1 ± 0.6
CNC1=C(N)OCC1  26.3 ± 0.6
C/N=C(/C=O)CCN  26.4 ± 0.6
C/N=C(/CN)CC=O  28.0 ± 0.6
C/N=C(/C=N)CCO  29.4 ± 0.6
CN1OCC/C1=C/N  60.0 ± 0.6
C[N-]/C(C=[NH2+])=C/CO  63.7 ± 0.6

C=C(CF)[C@@H](C)[Si@@H](F)C(=O)O  0.0
C=C(CF)[Si@H](C(=O)O)[C@@H](C)F  47.8 ± 0.8
C=C(CF)[Si](=C(O)O)C(C)F  89.2 ± 0.8